Easiest reactions found, calculated (gas phase, electronic energies; reactants and products apart; ±0.5 kcal/mol)

Reactant: CC(C)(F)C(=N)F
Product: CC(C)(F)C#N.F
Barrier: 54.2 kcal/mol
Reaction energy: 6.5 kcal/mol

Reactant: CC(C)(F)C(=N)F
Product: C=C(C)C(=N)F.F
Barrier: 62.2 kcal/mol
Reaction energy: 12.8 kcal/mol

Reactant: CC(C)(F)C(=N)F
Product: CC1(C)NC1(F)F
Barrier: 70.9 kcal/mol
Reaction energy: 19.6 kcal/mol

Reactant: CC(C)(F)C(=N)F
Product: CC(C)(F)F.[C-]#[NH+]
Barrier: 103.9 kcal/mol
Reaction energy: 24.0 kcal/mol

Reactant: CC(C)(F)C(=N)F
Product: CN/C(F)=C(\C)F
Barrier: 108.0 kcal/mol
Reaction energy: 23.4 kcal/mol

Reactant: CCC1C=CC1.ClC1C=C1
Product: CC[C@@H]1C=C[C@H]1[C@H]1C[C@@H]1Cl
Barrier: 24.1 kcal/mol
Reaction energy: -47.5 kcal/mol

Reactant: CCC1C=CC1.ClC1C=C1
Product: Cl[C@@H]1C[C@H]1CC[C@H]1C=CC1
Barrier: 76.6 kcal/mol
Reaction energy: -45.5 kcal/mol

Reactant: Nn1scc(Cl)c(=O)c1=O
Product: N=NC1(O)SC=C(Cl)C1=O
Barrier: 26.3 kcal/mol
Reaction energy: 4.9 kcal/mol

Reactant: [SiH3]C1C=COC1
Product: O=C/C=C\C[SiH3]
Barrier: 47.3 kcal/mol
Reaction energy: -4.2 kcal/mol

Reactant: [SiH3]C1C=COC1
Product: C=CC([SiH3])C=O
Barrier: 54.1 kcal/mol
Reaction energy: -1.3 kcal/mol

Reactant: [SiH3]C1C=COC1
Product: O=C[C@@H]1C[C@@H]1[SiH3]
Barrier: 56.0 kcal/mol
Reaction energy: 1.9 kcal/mol

Reactant: [SiH3]C1C=COC1
Product: [SiH3][O+]1C=C[CH-]C1
Barrier: 57.6 kcal/mol
Reaction energy: 55.1 kcal/mol

Reactant: [SiH3]C1C=COC1
Product: C1OC[C@H]2[SiH2][C@@H]12
Barrier: 61.0 kcal/mol
Reaction energy: 10.3 kcal/mol

Reactant: [SiH3]C1C=COC1
Product: C/C([SiH3])=C\C=O
Barrier: 64.5 kcal/mol
Reaction energy: -3.0 kcal/mol